Partners for CN(C)/C=C/Br: lowest calculated barriers found (gas phase, electronic energies; relative to separate molecules; closed-shell steps only; machine-learned potential, ±0.6 kcal/mol)

| partner | products | barrier (kcal/mol) | reaction energy (kcal/mol) |
|---|---|---|---|
| trimethylamine | CN(C)CC(Br)[CH-][NH+](C)C | 74 | 33 |
| hydrogen bromide | CN(C)C(Br)CBr | 2 | -26 |
| ozone | CN(C)[C@H]1OOO[C@@H]1Br | -3 | -58 |
| methyl vinyl ether | CN(C)[C@H]1COCC[C@@H]1Br | 86 | -39 |
| hydroxylamine | CN(C)C(CBr)NO | 49 | -19 |
| hydrogen cyanide | CN(C)C(C#N)CBr | 27 | -25 |